Calculated reactions (gas phase, no zero-point energy; closed-shell steps only; machine-learned potential, ±0.6 kcal/mol)

# NC1(CO)CCOC1

| product | barrier (kcal/mol) |
|---|---|
| [NH3+]C1([CH-]O)CCOC1 | 75.0 |
| C=CC(N)(CO)CO | 87.0 |
| N=C1CCOCC1.O | 87.1 |
| CCOCC(=N)CO | 97.0 |
| C=O.NC1CCOC1 | 101.4 |